Loss of fluoromethane: 4 computed examples (electronic energies, gas phase; products apart; closed-shell steps only)

(barrier, reaction energy; kJ/mol)
CSC(F)(Cl)ON → CF.NOC(=S)Cl: 358 ± 2, 70 ± 2
CC(CF)(CS)CCl → C/C(=C/Cl)CS.CF: 392 ± 9, 104 ± 2
CCCC(C)(CF)OC → CC/C=C(\C)OC.CF: 390 ± 9, 89 ± 3
C/C=C(/O)C(C)(C)CF → C=CC(O)=C(C)C.CF: 345 ± 9, 84 ± 3